Calculated reactions and barriers (electronic energies, gas phase; products apart; ±1.1 kcal/mol)

reactant: N#Cc1ccc([NH:1][C:2](=O)[NH:3]C(F)(F)F)cc1
product: FC(F)(F)[NH2:3].N#Cc1ccc([N:1]=[C:2]=O)cc1
bonds: broken N1–H4, C2–N3; formed N3–H4
barrier: 50.6 kcal/mol
reaction energy: +18.6 kcal/mol

reactant: N#Cc1ccc(NC(=O)[NH:1][C:2](F)(F)[F:3])cc1
product: N#Cc1ccc(NC(=O)[N:1]=[C:2](F)F)cc1.[FH:3]
bonds: broken N1–H4, C2–F3; formed F3–H4
barrier: 61.7 kcal/mol
reaction energy: +24.2 kcal/mol